Calculated reaction energies (gas phase, electronic energies; reactants and products apart)

# C=CSC(N)O.N/C(C=S)=C/F

| product | reaction energy (eV) |
|---|---|
| NC1=CS[C@H](S[C@H](N)O)C[C@@H]1F | -1.90 ± 0.04 |
| N/C(=C/[S-])[C@H](F)C/C=[S+]/[C@@H](N)O | 0.23 ± 0.09 |
| NC1=CSC[C@H](S[C@@H](N)O)[C@@H]1F | -1.92 ± 0.04 |
| C=CS[C@H](N)O[C@H](F)/C(N)=C\S | -0.72 ± 0.04 |

---

# N[C@H]1CC=C(CS)O[C@H]1Br

| product | reaction energy (eV) |
|---|---|
| N[C@H]1CC[C@]2(CS2)O[C@H]1Br | 0.06 ± 0.03 |
| C=CC(=O)CS.N/C=C\Br | 1.19 ± 0.03 |
| C=C[C@H](CS)O[C@@H](Br)C=N | 1.17 ± 0.03 |
| N=CC/C=C(/CS)[OH+][CH-]Br | 4.03 ± 0.03 |
| Br.NC(C=O)CC#CCS | 1.91 ± 0.03 |
| N=CC/C=C(/CS)OCBr | 1.17 ± 0.03 |
| C/C=C(/CS)OC(Br)C=N | 0.99 ± 0.03 |